Calculated reactions (electronic energies, gas phase; relative to separate molecules; closed-shell steps only)

reaction, barrier (kcal/mol)
NO.OC[SiH2]Cl -> Cl.OC[SiH2]NO | 14.7 ± 0.4
NO.OC[SiH2]Cl -> NO[SiH](Cl)CO.[H][H] | 37.7 ± 0.4
NO.OC[SiH2]Cl -> OC[SiH](Cl)NO.[H][H] | 38.0 ± 0.4
C=C/C=C\OC.Cl[SiH2]Cc1ccccc1 -> CO/C=C\[C@H]1C[C@@H]2C=C[C@@]1(C[SiH2]Cl)C=C2 | 33.9 ± 1.1
O=CO.OCC[SiH2]Cl -> OCC[SiH](Cl)OCO | 36.7 ± 0.6
O=CO.OCC[SiH2]Cl -> OC(O)OCC[SiH2]Cl | 37.2 ± 0.6
Cl.Cl[SiH2]Oc1ccccc1 -> Cl[SiH](Cl)Oc1ccccc1.[H][H] | 36.6 ± 0.7
C=[N+](C)[O-].O[SiH2]Cl -> CN(O)CO[SiH2]Cl | 10.0 ± 0.5
C=[N+](C)[O-].O[SiH2]Cl -> CN(CO)O[SiH2]Cl | 21.7 ± 0.5
C=[N+](C)[O-].O[SiH2]Cl -> C/[N+]([O-])=C\[SiH](O)Cl.[H][H] | 63.5 ± 0.6
C=[N+](C)[O-].O[SiH2]Cl -> C=NO.CO[SiH2]Cl | 65.2 ± 0.6
C=C=C1N=NCOC1(O)CC -> C=CC1=NN=COC1(O)CC | 54.7 ± 0.8
C=C=C1N=NCOC1(O)CC -> C=C=C=NN=C.CCC(=O)O | 55.2 ± 0.8
C=C=C1N=NCOC1(O)CC -> C=C=C1[N-][NH+]=COC1(O)CC | 56.6 ± 0.8
C=C=C1N=NCOC1(O)CC -> C=C=C1N=NCOC1=O.CC | 88.8 ± 0.8
CC1=CC=C(CBr)C1 -> CC1C=CC(CBr)=C1 | 30.5 ± 0.6
CC1=CC=C(CBr)C1 -> CC1=CC(CBr)C=C1 | 32.4 ± 0.6
CC1=CC=C(CBr)C1 -> C=C1C=CC(CBr)C1 | 77.1 ± 0.6
CC1=CC=C(CBr)C1 -> CC1C=C/C(=C\Br)C1 | 77.3 ± 0.6
CC1=CC=C(CBr)C1 -> CC1C=C/C(=C/Br)C1 | 78.8 ± 0.6
B.NC[SiH2]Cl -> BCl.NC[SiH3] | 10.3 ± 0.4
CS(=O)[SiH2]Cl.F -> CS(=O)[SiH2]F.Cl | 23.8 ± 0.4
CS(=O)[SiH2]Cl.F -> CS(=O)[SiH](F)Cl.[H][H] | 29.8 ± 0.4
C=COC.N#C[SiH2]Cl -> COC(C)N=C=[SiH]Cl | 42.5 ± 0.6
C=COC.N#C[SiH2]Cl -> COC(C)[C]/N=[SiH]/Cl | 52.4 ± 0.6
C=COC.N#C[SiH2]Cl -> CO[C@H](C)[Si@H](Cl)C#N | 55.1 ± 0.6
C=COC.N#C[SiH2]Cl -> COCCN=C=[SiH]Cl | 58.1 ± 0.6
C=NCC(CC)OC -> C=N/C=C/CC.CO | 64.2 ± 0.6
C=NCC(CC)OC -> CO[C@H]1CNC[C@H]1C | 70.6 ± 2.1
C=NCC(CC)OC -> C=NCCCC.C=O | 90.6 ± 2.1
CNOC1=C(C)CN=C1 -> C=N.CC1CN=CC1=O | 26.1 ± 0.7
CNOC1=C(C)CN=C1 -> CNOC1=CN=CC1C | 32.3 ± 0.6
CNOC1=C(C)CN=C1 -> CNOc1c[nH]cc1C | 37.2 ± 0.6